Calculated reactions, lowest barriers found (gas phase, no zero-point energy; reactants and products apart; closed-shell steps only; machine-learned potential)

**C[C@@H](N)[C@@](C)(O)N(C)N**
1. CC(=O)C(C)N.CNN; ΔE = +15.8 ± 0.6 kcal/mol; Ea = 45.5 ± 0.6 kcal/mol
2. C=CC(C)(O)N(C)N.N; ΔE = +21.3 ± 0.6 kcal/mol; Ea = 79.0 ± 0.6 kcal/mol  (loss of ammonia)
3. C.CC(N)C(=O)N(C)N; ΔE = -0.7 ± 0.6 kcal/mol; Ea = 80.3 ± 0.6 kcal/mol  (loss of methane)
**CN(C)C(N)(O)Cl**
1. CN(C)C(N)=O.Cl; ΔE = -10.2 ± 0.5 kcal/mol; Ea = 3.2 ± 0.5 kcal/mol  (loss of hydrogen chloride)
2. CNC.NC(=O)Cl; ΔE = +1.6 ± 0.5 kcal/mol; Ea = 37.9 ± 0.5 kcal/mol  (loss of dimethylamine)
3. CN(C)C(=O)Cl.N; ΔE = -3.6 ± 0.5 kcal/mol; Ea = 40.3 ± 0.5 kcal/mol  (loss of ammonia)
**OCC1([SiH3])PCCCS1**
1. CO.[SiH3]C1=PCCCS1; ΔE = +21.0 ± 0.6 kcal/mol; Ea = 74.3 ± 2.1 kcal/mol  (loss of methanol)
2. C=CCPC([SiH3])(S)CO; ΔE = +20.6 ± 0.6 kcal/mol; Ea = 78.5 ± 2.1 kcal/mol
3. C=CCSC([SiH3])(P)CO; ΔE = +25.9 ± 0.6 kcal/mol; Ea = 79.9 ± 0.8 kcal/mol
4. OCC1=PCCCS1.[SiH4]; ΔE = +29.4 ± 0.6 kcal/mol; Ea = 82.6 ± 0.6 kcal/mol
5. C=O.[SiH3]C1PCCCS1; ΔE = +20.0 ± 0.6 kcal/mol; Ea = 85.9 ± 0.7 kcal/mol  (loss of formaldehyde)
**BSC1(C)CS1.CC(N)C#CBr**
1. C#CC(C)N.CC1(SBBr)CS1; ΔE = -36.1 ± 0.8 kcal/mol; Ea = 52.9 ± 0.8 kcal/mol
2. BS[C@@]1(C)S[C@@H]1[C@H]1[Br+][C-]1[C@@H](C)N; ΔE = +23.6 ± 0.8 kcal/mol; Ea = 70.5 ± 2.2 kcal/mol
**C=C1C(=O)CN=C1F**
1. C=C=C(F)/N=C\C=O; ΔE = +50.2 ± 0.6 kcal/mol; Ea = 75.4 ± 2.1 kcal/mol
2. C=C1C(O)=CN=C1F; ΔE = +13.3 ± 0.6 kcal/mol; Ea = 81.1 ± 0.6 kcal/mol  ([1,3] hydrogen shift)
3. CC1=C(F)N=CC1=O; ΔE = +8.2 ± 0.6 kcal/mol; Ea = 84.8 ± 0.7 kcal/mol  ([1,5] hydrogen shift)
**C=C=CSC(=C=C)C(C)(N)[SiH3]**
1. C#CCC(=C)C(=S)C(C)(N)[SiH3]; ΔE = -15.0 ± 0.8 kcal/mol; Ea = 23.6 ± 0.8 kcal/mol  ([3,3] sigmatropic shift)
2. C=C=CS[C@@]1(C=C)[SiH2][C@@]1(C)N; ΔE = -2.9 ± 0.8 kcal/mol; Ea = 43.6 ± 0.9 kcal/mol
3. C=C=C1S[C@@H](C=C)[SiH2][C@@]1(C)N; ΔE = -38.4 ± 0.8 kcal/mol; Ea = 44.2 ± 0.8 kcal/mol
4. C=C=C=S.CC#CC(C)(N)[SiH3]; ΔE = +18.8 ± 0.8 kcal/mol; Ea = 46.2 ± 0.8 kcal/mol
5. C=C=CSC#CC.CC(=N)[SiH3]; ΔE = +18.6 ± 0.8 kcal/mol; Ea = 46.7 ± 0.8 kcal/mol
**CC(S)C(O)(O)N=O**
1. CC=S.ON=C(O)O; ΔE = +2.0 ± 0.6 kcal/mol; Ea = 32.5 ± 0.6 kcal/mol
2. C=CS.ON=C(O)O; ΔE = +4.7 ± 0.6 kcal/mol; Ea = 36.8 ± 0.6 kcal/mol
3. CC(=[SH+])C(O)(O)N[O-]; ΔE = +20.0 ± 0.6 kcal/mol; Ea = 37.8 ± 0.6 kcal/mol  ([1,3] hydrogen shift)
4. CC(S)C(=O)N=O.O; ΔE = +14.9 ± 2.1 kcal/mol; Ea = 45.0 ± 0.6 kcal/mol  (loss of water)
5. CC=C(O)O.O=NS; ΔE = +22.3 ± 0.6 kcal/mol; Ea = 47.2 ± 0.6 kcal/mol
**O=NC1=NOC1.O[C@@H]1C[C@]1(F)Cl**
1. O[C@]1(O/N=C2/CON2)C[C@]1(F)Cl; ΔE = -29.8 ± 2.2 kcal/mol; Ea = 42.2 ± 2.2 kcal/mol  (addition)